[R]C#N with formic acid (addition): calculated barriers against R (gas phase, no zero-point energy; relative to separate molecules; lowest routes found; from a machine-learned potential, ±2 kJ/mol)

R = fluoromethyl: N#CCF.O=CO → N=C(CF)OC=O

barrier relative to R = H, reaction energy (kJ/mol)
2-thienyl: -7, -12
carbamoyl: -15, -29
aminomethyl: -13, -14
dimethylphosphino: 1, 19
tert-butyl: -11, 1
chloromethyl: -9, -16
H: 0, -14
2-oxopropyl: -9, -7
mercapto: -8, -15
cyanomethyl: -13, -22
formyl: -11, -28
4-fluorophenyl: -5, -8
4-aminophenyl: -6, -4
methylsulfinyl: -12, -36
fluoromethyl: -11, -15
dimethylamino: -40, -43
(R = H: 101 kJ/mol)